Lowest calculated barriers found (gas phase, no zero-point energy; products apart; closed-shell steps only; ±0.3 kcal/mol)

From CN(C)BO
- CN(C)B=O.[H][H]: Ea = 66.4 kcal/mol, ΔE 29.9 kcal/mol  (loss of hydrogen)
- C=[N+](C)[BH2-]O: Ea = 71.3 kcal/mol, ΔE 39.2 kcal/mol  ([1,3] hydrogen shift)
- CNB(C)O: Ea = 88.6 kcal/mol, ΔE -14.8 kcal/mol
- C.CN=BO: Ea = 90.2 kcal/mol, ΔE 26.5 kcal/mol  (loss of methane)